Isomers, calculated energies in kcal/mol (gas phase, no zero-point energy; best shapes found)

isomer,energy
N=C(O)C(Cl)C=C=S,0.0
N/C(O)=C(\Cl)C=C=S,5.7 ± 0.6
NC(=O)C1(Cl)C=C1S,8.8 ± 0.6
N=C(O)C1(Cl)C=C1S,21.5 ± 0.6

---

isomer,energy
CC1CC(=O)OCO1,0.0
C[C@H]1C=C(O)[C@H](O)O1,15.6 ± 0.3
CC(C=C=O)OCO,29.9 ± 0.3

---

isomer,energy
CO[C@H]1CNC(=O)[C@H]1C,0.0
CCC(CN=C=O)OC,11.9 ± 0.6
CO[C@H]1CN=C(O)[C@H]1C,12.0 ± 0.6
COC1CNC(O)=C1C,24.6 ± 0.6
CO[C@@H](C=N)[C@H](C)C=O,31.9 ± 0.6
COC(CN)C(C)=C=O,34.8 ± 0.6
CO[C@]1(CN)C(=O)[C@H]1C,57.5 ± 0.7

---

isomer,energy
CNC(=P)/C(C)=C/N,0.0
C/N=C(P)\C(C)=C\N,8.2 ± 0.6
C=N/C(P)=C(/C)CN,15.4 ± 0.6
C/N=C1/PC1(C)CN,18.5 ± 0.6
CC1=C(P)N(C)C1N,20.0 ± 0.6

---

isomer,energy
C[C@H]1OCC(=S)O[C@@H]1Br,0.0
C/C(=C\Br)OCC(=O)S,1.6 ± 0.6
C[C@H]1OC=C(S)O[C@@H]1Br,3.7 ± 0.6
CC(OCC=S)C(=O)Br,4.3 ± 0.6
C=C(S)OC(Br)C(C)=O,7.5 ± 0.6

---

isomer,energy
O=CCCNC=O,0.0
O=CC1CNOC1,51.7 ± 0.5
C=C(C=O)CNO,56.7 ± 0.5
C=NOC/C=C\O,60.7 ± 0.5
O[C@H]1[C@@H]2CON1C2,73.7 ± 0.5

---

isomer,energy
C[SiH2][C@H](C)[C@H](C)C(C)=O,0.0
CO/C(C)=C/C(C)[SiH2]C,20.1 ± 0.6
C[SiH2][C@H](C)[C@@H]1CO[C@H]1C,23.2 ± 0.6
C/[O+]=C(\C)CC(C)[SiH-]C,77.1 ± 2.1

---

isomer,energy
CB(N)N1NCCC1=O,0.0
CB(N)OC1=NNCC1,5.5 ± 0.6
CB(N)N1NCC=C1O,27.3 ± 0.6
CB(N)NNCC=C=O,35.0 ± 0.6
CB(N)N1N2CCC21O,55.0 ± 0.6

---

isomer,energy
NC1=CC(F)(F)CC1=S,0.0
[NH2+]=C1CC(F)(F)C=C1[S-],13.1 ± 0.7
NC1=C(SF)CC(F)=C1,24.0 ± 0.7
N=C1[C@H]2C(F)(F)C[C@@]12S,52.0 ± 0.7
NC12[C-]3CC(F)(F)C1[S+]32,66.6 ± 0.6

---

isomer,energy
O/N=C1\CCCC=C1S,0.0
O/N=C1\CCCCC1=S,4.4 ± 0.6
ONC1=C(S)C=CCC1,14.1 ± 0.6
CCC/C=C(/S)C#[N+][O-],34.1 ± 0.6
ON[C@]12CCC[C@H]1C2=S,37.4 ± 0.7
C=C(N=O)/C(S)=C\CC,41.1 ± 0.6